Ring opening, calculated reaction energy and barrier (gas phase, no zero-point energy; from a machine-learned potential)

reaction energy, barrier in kJ/mol
CSC1C=C1N(C)C → CS/C=C/[C]N(C)C: -3 ± 2, 135 ± 2
CS(=O)(=O)C1C=C1O → CS(=O)(=O)/C=C\[C]O: +73 ± 2, 132 ± 2
O=C(O)C1C=C1Br → O=C(O)/C=C/[C]Br: +106 ± 9, 144 ± 2
FC(F)C1C=C1Br → FC(F)/C=C\[C]Br: +108 ± 9, 146 ± 2
CNC1(C)PC1=O → C/[NH+]=C(\C)C([O-])=P: -41 ± 2, 13 ± 2
SC1=NSS1 → [S-]SN=C=[SH+]: +114 ± 1, 146 ± 2
CCC1C=C1OC(F)(F)F → CC/C=C\[C]OC(F)(F)F: +34 ± 3, 116 ± 3
CC1C=C1S(C)=O → C/C=C/C#S(C)=O: +39 ± 2, 98 ± 2
NC1=CC1c1cccs1 → N[C]/C=C/c1cccs1: -3 ± 3, 90 ± 3
OC/C=C1/NCO1 → C=[NH+]/C([O-])=C/CO: 0 ± 2, 139 ± 2